Dissociation: 6 computed examples (gas phase, no zero-point energy; products in contact; closed-shell steps only; machine-learned potential)

barrier, reaction energy in kcal/mol
- CCC(C)[Cl+]CO → C=[OH+].CCC(C)Cl: 9.0 ± 0.5, -0.7 ± 0.5
- N[C@@H](Br)[C@@H]1C=CCC1 → [Br-].[NH2+]=CC1C=CCC1: 19.5 ± 0.6, 12.1 ± 0.6
- CN(C)PC(C)(N)Cl → CC(N)=[PH]=[N+](C)C.[Cl-]: 20.2 ± 0.6, 9.3 ± 0.6
- CC(C)(Br)NC=O → CC(C)=[NH+]C=O.[Br-]: 27.2 ± 0.5, 16.6 ± 0.5
- C=CCC(N)NNS → C=CCC(N)[NH+]=N.[SH-]: 38.0 ± 0.6, 26.9 ± 0.6
- CCN(N)C(N)SC(=O)C#N → CC[N-]N.N#CC(=O)SC=[NH2+]: 61.1 ± 2.2, 56.2 ± 2.2